Lowest calculated barriers found (electronic energies, gas phase; products apart; closed-shell steps only)

reaction, barrier, reaction energy (kcal/mol)
COC(=O)/C=C/CN -> COC(=O)[C@H]1C[C@@H]1N | 59.9 ± 0.6 | 3.7 ± 0.6
COC(=O)/C=C/CN -> COC(=O)CC1CN1 | 66.7 ± 0.6 | 11.5 ± 0.6
COC(=O)/C=C/CN -> COC(=O)/C=[C-]/C[NH3+] | 70.5 ± 0.6 | 69.1 ± 0.6
COC(=O)/C=C/CN -> C=O.NCCC=C=O | 71.0 ± 0.6 | 36.8 ± 0.6
COC(=O)/C=C/CN -> C=CC(=O)OC.C=N | 75.9 ± 2.1 | 24.2 ± 0.6
COC(=O)/C=C/CN -> COC(O)=C=CCN | 76.9 ± 0.6 | 44.8 ± 0.6
COC(=O)/C=C/CN -> CO.NCC=C=C=O | 85.0 ± 0.6 | 55.6 ± 0.6
COC(=O)/C=C/CN -> C=O.NC/C=C/[C]O | 104.7 ± 0.6 | 87.1 ± 0.6